Computed reactions and their energies (gas phase, electronic energies; products apart; ±3 kJ/mol)

reactant: CC(NC=O)N1C=CO1
product: CC(/N=C/C=O)NC=O
reaction energy: -234 kJ/mol

reactant: CC(NC=O)N1C=CO1
product: C/C=N/C=O.C1=NOC1
reaction energy: 82 kJ/mol

reactant: CC(NC=O)N1C=CO1
product: CC(NC=O)N1[C]CO1
reaction energy: 108 kJ/mol

reactant: CC(NC=O)N1C=CO1
product: C=CN1C=CO1.N=CO
reaction energy: 146 kJ/mol

reactant: CC=C=C(C#N)N(C)N
product: C/C=C/[C-](C#N)[N+](C)=N
reaction energy: -47 kJ/mol

reactant: CC=C=C(C#N)N(C)N
product: C=NN.CC=C=C=C=N
reaction energy: 174 kJ/mol

reactant: CC=C=C(C#N)N(C)N
product: C=NC(=C=CC)C#N.N
reaction energy: -36 kJ/mol

reactant: CC=C=C(C#N)N(C)N
product: CC1C=C(C#N)N(C)N1
reaction energy: -110 kJ/mol